Calculated reactions, lowest barriers found (gas phase, no zero-point energy; products apart; machine-learned potential, ±0.03 eV)

product, barrier, reaction energy (eV)

From C[C@]12C[C@H](O)[C@](F)(Cl)C1=CS2
CC1=C(C=S)[C@@](F)(Cl)[C@@H](O)C1	0.85	-0.71
C[C@]12C=C[C@](F)(Cl)C1=CS2.O	3.18	0.59